Computed activation energies (electronic energies, gas phase; closed-shell steps only; machine-learned potential)

reaction, barrier (kcal/mol)
CC(CN)CC(=O)O -> CC1CNC(O)(O)C1 | 40 ± 1
CC(CN)CC(=O)O -> CC1CNC(=O)C1.O | 45 ± 1
CC(CN)CC(=O)O -> CC(C)CN.O=C=O | 57 ± 1
CC(CN)CC(=O)O -> C/C=C/C(=O)O.CN | 98 ± 1
CC(CN)CC(=O)O -> C=N.CCCC(=O)O | 107 ± 1
CC(CN)CC(=O)O -> CC(CN)CO.[C-]#[O+] | 110 ± 1
CCC(CN)CC(N)=O -> CCC(CN)CC(=N)O | 49 ± 1
CCC(CN)CC(N)=O -> C/C=C\CN.C=C(N)O | 72 ± 1
CCC(CN)CC(N)=O -> CCC(/C=C(/N)O)CN | 74 ± 1
CCC(CN)CC(N)=O -> CCC(C)CNC(N)=O | 83 ± 1
CCC(CN)CC(N)=O -> CCC(C)CN.N=C=O | 88 ± 1
CCC(CN)CC(N)=O -> NC[C@H]1CC[C@](N)(O)C1 | 88 ± 1
CCC(CN)CC(N)=O -> C/C=C\CC(N)=O.CN | 89 ± 2
CCC(CN)CC(N)=O -> C=N.CCCCC(N)=O | 108 ± 1
C=C(C)CCCN -> CC1(C)CCCN1 | 55 ± 1
C=C(C)CCCN -> C=CCC(=C)C.N | 73 ± 1
C=C(C)CCCN -> CC1(N)CCCC1 | 86 ± 2
C=C(C)CCCN -> C[C@H]1CC[C@H](N)C1 | 102 ± 1
C=C(C)CCCN -> C=C(C)CC(C)N | 116 ± 1
NCC(C=O)Cc1ccc(Cl)cc1 -> NC[C@H]1CC2=CCC(Cl)=C[C@@H]2C1=O | 80 ± 1
NCC(C=O)Cc1ccc(Cl)cc1 -> NC[C@H]1CC2=C[C@H]3C(Cl)=C[C@@H]2O[C@@H]13 | 85 ± 1
NCC(C=O)Cc1ccc(Cl)cc1 -> NCC1=COC2CC(Cl)=CC=C2C1 | 100 ± 1
NCC(C=O)Cc1ccc(Cl)cc1 -> C=N.O=CCCc1ccc(Cl)cc1 | 101 ± 1
CC(CN)OC(F)(F)F -> C=CCN.OC(F)(F)F | 57 ± 1
CC(CN)OC(F)(F)F -> CC(F)CN.O=C(F)F | 60 ± 1
CC(CN)OC(F)(F)F -> C[C-](C[NH3+])OC(F)(F)F | 68 ± 1
CC(CN)OC(F)(F)F -> C=N.CCOC(F)(F)F | 111 ± 1
CC(CN)OC(F)(F)F -> CCC(N)OC(F)(F)F | 126 ± 1
CS(=O)(=O)C(CN)CCCO -> CS(=O)O.N/C=C\CCCO | 54 ± 1
CS(=O)(=O)C(CN)CCCO -> C=N.CS(=O)(O)=CCCCO | 62 ± 1
CS(=O)(=O)C(CN)CCCO -> C=S(=O)(O)C(CN)CCCO | 63 ± 1
CS(=O)(=O)C(CN)CCCO -> CS(=O)(O)=C(CN)CCCO | 68 ± 1
CS(=O)(=O)C(CN)CCCO -> CS(=O)(=CCN)OCCCO | 95 ± 1
CS(=O)(=O)C(CN)CCCO -> C=N.CS(=O)(=O)CCCCO | 104 ± 1
N#CCC(CN)C[N+](=O)[O-] -> C=C(CN)CC#N.O=NO | 53 ± 1
N#CCC(CN)C[N+](=O)[O-] -> N#CCC(/C=[N+](\[O-])O)CN | 65 ± 1
N#CCC(CN)C[N+](=O)[O-] -> N#CCC(CN)CON=O | 67 ± 1
CC(=O)NCC(CN)NC(C)=O -> CC(=O)N1C[C@H](CN)N[C@@]1(C)O | 53 ± 1
CC(=O)NCC(CN)NC(C)=O -> C.CC(=O)NCC(CN)N=C=O | 89 ± 1
CC(=O)NCC(CN)NC(C)=O -> C.CC(=O)NC(CN)CN=C=O | 91 ± 1
NCC(CN)CCc1ccccc1 -> C=N.NCCCCc1ccccc1 | 106 ± 1
CCC(CN)c1ccc(C)cc1 -> C=C(CC)c1ccc(C)cc1.N | 71 ± 1
C#CCC(CN)NC(C)=O -> C#CCC(CN)/N=C(/C)O | 36 ± 1
C#CCC(CN)NC(C)=O -> [CH-]=C1CC(NC(C)=O)C[NH2+]1 | 44 ± 1
C#CCC(CN)NC(C)=O -> C#C/C=C\CN.CC(=N)O | 54 ± 1
C#CCC(CN)NC(C)=O -> C[C@]1(O)C=C=C[C@H](CN)N1 | 64 ± 1
NCC(Cl)CC1CC1 -> Cl.NC/C=C/C1CC1 | 54 ± 1
NCC(Cl)CC1CC1 -> C=C(Cl)CC1CC1.N | 72 ± 1
NCC(Cl)CC1CC1 -> C=N.ClCCC1CC1 | 109 ± 1